Isomers, calculated energies in kcal/mol (electronic energies, gas phase; best shapes found; ±0.6 kcal/mol)

isomer,energy
CCN(C(C)=O)[SiH](C)N,0
C/C=N\CCO[SiH](C)N,18
C[C@@H]1OCCN1[Si@@H](C)N,22
C=CN([C@H](C)O)[Si@@H](C)N,26

---

isomer,energy
CC1(C)CNC(=N)S1,0
CC(C)(S)CNC#N,15
CC(C)(S)CN=C=N,20